Loss of water: 13 computed examples (gas phase, no zero-point energy; products apart; closed-shell steps only; ±0.6 kcal/mol)

(barrier, reaction energy; kcal/mol)
- C#C[C@H](C)N[C@@H](C)O → C#CC(C)/N=C/C.O: 55, 11
- C[C@H](O)C(=O)[C@@](C)(O)P → C=CC(=O)C(C)(O)P.O: 72, 15
- CCCS/C=C(\C)O → CC#CSCCC.O: 77, 28
- CC(=O)N[C@H]1C[C@@H]1CCO → C=C[C@H]1C[C@@H]1NC(C)=O.O: 79, 18
- NC(CB(O)O)C(=O)O → NC1CB(O)OC1=O.O: 42, 15
- COCCC(N)CC(=O)O → COCCC1CC(=O)N1.O: 64, 21
- C[C@H](CO)[C@@](C)(F)Cl → C=C(C)C(C)(F)Cl.O: 71, 11
- N#C[C@H]1C[C@@H]1CC(=O)O → N#C[C@H]1C[C@@H]1C=C=O.O: 78, 37
- CO/C(SC)=C(\C)C(O)S → CO/C(SC)=C(\C)C=S.O: 38, 6
- C#CC1(O)CCC(CBr)=N1 → C#CC1=NC(CBr)=CC1.O: 61, 11
- O=C(O)C[C@H]1C[C@@H]1O → O.O=C(O)CC1C=C1: 83, 38
- C=C(S)C(CS)(SC)N(C)O → C=NC(CS)(SC)C(=C)S.O: 61, -21
- N[C@H](O)C[C@@H]1CO1 → N=CCC1CO1.O: 57, 15